Easiest reactions found, calculated (gas phase, electronic energies; reactants and products apart; closed-shell steps only)

From C=NC.OO

| product | reaction energy (kJ/mol) | barrier (kJ/mol) | kind |
|---|---|---|---|
| CNCOO | -79 ± 1 | 133 ± 2 | addition |


From CCN[C@@H]1O[C@@](C)(F)S1

| product | reaction energy (kJ/mol) | barrier (kJ/mol) | kind |
|---|---|---|---|
| CC(F)=S.CCNC=O | -13 ± 3 | 62 ± 3 | retro-[2+2] cycloaddition |
| CC(=O)F.CCNC=S | -60 ± 3 | 71 ± 3 | retro-[2+2] cycloaddition |


From Br.C/N=C/c1ccco1

| product | reaction energy (kJ/mol) | barrier (kJ/mol) | kind |
|---|---|---|---|
| C/N=C/C1(Br)C=CCO1 | 0 ± 3 | 87 ± 3 | addition |
| C/N=C/[C@@H]1C=C[C@@H](Br)O1 | 2 ± 3 | 108 ± 3 | addition |
| C/N=C/C1(Br)CC=CO1 | -3 ± 3 | 121 ± 3 | addition |
| C/N=C/C1=CCC(Br)O1 | -11 ± 3 | 137 ± 3 | addition |


From CC(=N)C([SiH3])Cl

| product | reaction energy (kJ/mol) | barrier (kJ/mol) | kind |
|---|---|---|---|
| CC(=N)C[SiH2]Cl | -171 ± 2 | 228 ± 2 |  |
| CC1=NC1[SiH3].Cl | 164 ± 2 | 269 ± 2 | loss of hydrogen chloride |
| C=C(N)C([SiH3])Cl | 12 ± 2 | 278 ± 2 | [1,3] hydrogen shift |
| CC([SiH3])C(=N)Cl | -17 ± 2 | 285 ± 2 |  |
| CC(=N)C=[SiH2].Cl | 131 ± 2 | 318 ± 9 | loss of hydrogen chloride |
| C.N#CC([SiH3])Cl | 40 ± 2 | 425 ± 2 | loss of methane |


From C/N=C\c1ccc(F)cc1

| product | reaction energy (kJ/mol) | barrier (kJ/mol) | kind |
|---|---|---|---|
| C=N/C=C1/C=CC(F)=CC1 | 106 ± 3 | 207 ± 3 | [1,5] hydrogen shift |
| C=[NH+][CH-]c1ccc(F)cc1 | 108 ± 3 | 286 ± 3 | [1,2] hydrogen shift |


From C/N=N/C(=O)C1(Br)CO1

| product | reaction energy (kJ/mol) | barrier (kJ/mol) | kind |
|---|---|---|---|
| C/N=N/C(=O)C(=O)CBr | -100 ± 3 | 165 ± 3 |  |
| C=NNC(=O)C1(Br)CO1 | -67 ± 3 | 268 ± 3 | [1,3] hydrogen shift |


From NCC/N=C/B(O)O

| product | reaction energy (kJ/mol) | barrier (kJ/mol) | kind |
|---|---|---|---|
| C=N.C=NCB(O)O | 108 ± 2 | 211 ± 2 |  |
| C=NC(CN)B(O)O | 12 ± 2 | 253 ± 2 | [1,3] shift of a group |
| C=C/N=C/B(O)O.N | 50 ± 2 | 258 ± 2 | loss of ammonia |
| C=NCCN.O=BO | 126 ± 2 | 320 ± 2 |  |
| C/N=C/B(O)O.C=N | 98 ± 2 | 426 ± 2 |  |


From C/N=C/F.C=CC(=C)C

| product | reaction energy (kJ/mol) | barrier (kJ/mol) | kind |
|---|---|---|---|
| CC1=CCN(C)C(F)C1 | -147 ± 3 | 120 ± 3 | [4+2] cycloaddition |
| CC1=CCC(F)N(C)C1 | -147 ± 3 | 125 ± 3 | [4+2] cycloaddition |
| C=N[C@@H](F)[C@H](C)C(=C)C | -79 ± 3 | 153 ± 3 | addition |


From CC(=O)C/N=C(\C)N

| product | reaction energy (kJ/mol) | barrier (kJ/mol) | kind |
|---|---|---|---|
| CC(=N)NCC(C)=O | -17 ± 2 | 188 ± 2 | [1,3] hydrogen shift |
| C=C1CNC(C)(N)O1 | 33 ± 2 | 197 ± 2 |  |
| C[C@@H]1C=N[C@](C)(N)O1 | 8 ± 2 | 209 ± 2 |  |
| C/C(O)=C\N=C(/C)N | 27 ± 2 | 266 ± 2 | [1,3] hydrogen shift |
| C=C(O)C/N=C(\C)N | 38 ± 2 | 291 ± 2 | [1,3] hydrogen shift |


From C=NCBr.C=P

| product | reaction energy (kJ/mol) | barrier (kJ/mol) | kind |
|---|---|---|---|
| CPC/N=C/Br | -122 ± 2 | 74 ± 2 | addition |
| PCC/N=C\Br | -120 ± 2 | 76 ± 2 | addition |
| PCC/N=C/Br | -106 ± 2 | 97 ± 2 | addition |
| C=NCCPBr | -174 ± 2 | 114 ± 2 |  |
| C=PN(C)CBr | -144 ± 2 | 139 ± 2 | addition |


From C=NCC(F)F.c1ccoc1

| product | reaction energy (kJ/mol) | barrier (kJ/mol) | kind |
|---|---|---|---|
| FC(F)CN1C[C@@H]2C=C[C@H]1O2 | -16 ± 3 | 113 ± 3 | [4+2] cycloaddition |
| FC(F)/C=N/CC1C=COC1 | -26 ± 3 | 183 ± 3 | addition |
| FC(F)/C=N\CC1C=COC1 | -7 ± 3 | 187 ± 3 | addition |
| FC(F)C/N=C\C1C=CCO1 | -16 ± 3 | 236 ± 3 | addition |
| C=N[C@@H](C(F)F)[C@@H]1C=CCO1 | -15 ± 3 | 269 ± 3 | addition |
| FC(F)C/N=C/C1C=COC1 | -40 ± 3 | 295 ± 3 | addition |


From C1=CC(C2CO2)C=CO1

| product | reaction energy (kJ/mol) | barrier (kJ/mol) | kind |
|---|---|---|---|
| OCC=C1C=COC=C1 | -84 ± 2 | 251 ± 2 |  |
| [CH2-]/[O+]=C\C1C=COC=C1 | 194 ± 2 | 254 ± 9 | ring opening |
| O=CCC1C=COC=C1 | -92 ± 2 | 254 ± 8 |  |
| CC(=O)C1C=COC=C1 | -116 ± 2 | 259 ± 9 |  |
| C#C.O=C/C=C\C1CO1 | 199 ± 2 | 311 ± 2 | retro-[4+2] cycloaddition |
| C1=C([C@@H]2CO2)C[C@H]2O[C@@H]12 | 47 ± 2 | 329 ± 2 |  |
| C=C/C(=C\C=O)C1CO1 | 17 ± 2 | 446 ± 2 |  |